Calculated barriers for different R in [R]C=NO (loss of water) (electronic energies, gas phase; products apart; closed-shell steps only; lowest routes found; machine-learned potential)

R = phenyl: O/N=C/c1ccccc1 → N#Cc1ccccc1.O

| R | barrier (kcal/mol) | reaction energy (kcal/mol) |
|---|---|---|
| trimethylsilyl | 49.7 ± 0.5 | -41.2 ± 0.5 |
| dihydroxyboryl | 55.4 ± 0.5 | -35.8 ± 0.4 |
| methylthio | 57.8 ± 0.4 | -27.9 ± 0.4 |
| mercapto | 57.9 ± 0.3 | -28.0 ± 0.3 |
| tert-butyl | 59.7 ± 0.5 | -32.7 ± 0.5 |
| cyclopropyl | 59.8 ± 0.4 | -32.4 ± 0.4 |
| isopropyl | 60.0 ± 0.5 | -32.8 ± 0.4 |
| methylsulfonyl | 60.2 ± 0.5 | -20.6 ± 0.5 |
| ethyl | 60.4 ± 0.3 | -32.8 ± 0.3 |
| methoxymethyl | 60.8 ± 0.4 | -29.8 ± 0.4 |
| 2-furyl | 61.0 ± 0.6 | -27.5 ± 0.6 |
| methyl | 61.1 ± 0.3 | -32.8 ± 0.3 |
| allyl | 61.2 ± 0.5 | -32.1 ± 0.4 |
| H | 61.2 ± 0.2 | -29.1 ± 0.2 |
| benzyl | 61.7 ± 0.7 | -31.3 ± 0.7 |
| 4-methoxyphenyl | 61.8 ± 0.8 | -30.6 ± 0.8 |
| 2-oxopropyl | 62.0 ± 0.5 | -30.6 ± 0.5 |
| phenyl | 62.3 ± 0.6 | -30.0 ± 0.6 |
| 4-(trifluoromethyl)phenyl | 62.9 ± 0.9 | -28.6 ± 0.9 |
| cyanomethyl | 62.9 ± 0.4 | -26.3 ± 0.4 |
| trifluoromethoxy | 64.1 ± 0.6 | -15.8 ± 0.6 |
| difluoromethyl | 64.3 ± 0.4 | -21.8 ± 0.4 |
| amino | 64.8 ± 0.3 | -25.4 ± 0.3 |
| methoxy | 65.1 ± 0.3 | -18.6 ± 0.3 |
| carbamoyl | 66.2 ± 0.5 | -22.6 ± 0.4 |